Hydrogen shift, calculated barrier and reaction energy (gas phase, electronic energies; closed-shell steps only; ±0.6 kcal/mol)

(barrier, reaction energy; kcal/mol)
C=N[C@@H]1CNNP[C@]1(C)S → C=N[C@@H]1C[NH2+]N[P-][C@]1(C)S: 53, 43
C1=C2CCCC1NC2 → C1=C2CC[CH-]C1[NH2+]C2: 64, 49
C[C@@H]1CN[C@@](C)(Cl)[Si@@H]1CN → C[C-]1C[NH2+][C@@](C)(Cl)[Si@@H]1CN: 72, 61
CC[C@@H]1C[C@H](C)NCN1 → CC[C@@H]1[CH-][C@H](C)[NH2+]CN1: 77, 72
BrC1=C=NCCC(Br)O1 → Br[C@@H]1C#[N+][CH-]C[C@@H](Br)O1: 50, 11
C=C1CC=C=C(C)C(C)(O)S1 → C=C1C=C[C-]=C(C)C(C)(O)[SH+]1: 68, 58
C[C@@H]1BS[C@@H]1F → CC1=[BH-][SH+]C1F: 62, 39
C[C@@H]1O[C@@H](S)CC[SiH2]1 → C[C@@H]1[OH+][C@@H](S)CC[SiH-]1: 73, 72
c1n[nH]c2c1CCO2 → c1[n-]nc2c1CC[OH+]2: 92, 64
C=C1CNC=C(C2(C)CC2)S1 → C=C1[CH-][NH+]=CC(C2(C)CC2)S1: 48, 21